Lowest calculated barriers found (gas phase, electronic energies; products apart; ±0.8 kcal/mol)

reactant: O=P(O)(O)OC(CO)Cc1ccccc1
product: OP1(O)(O)OCC(Cc2ccccc2)O1
barrier: 26.6 kcal/mol
reaction energy: 8.5 kcal/mol

reactant: O=P(O)(O)OC(CO)Cc1ccccc1
product: O=P(O)(O)OCC(O)Cc1ccccc1
barrier: 70.6 kcal/mol
reaction energy: 0.6 kcal/mol

reactant: O=P(O)(O)OC(CO)Cc1ccccc1
product: O=P(O)(O)O[C@@H]1CC2=CCC=C[C@@H]2[C@H]1O
barrier: 101.8 kcal/mol
reaction energy: 18.9 kcal/mol

reactant: O=C(O)C(O)COP(=O)(O)O
product: O=C(O)C1COP(O)(O)(O)O1
barrier: 25.6 kcal/mol
reaction energy: 11.4 kcal/mol

reactant: O=C(O)C(O)COP(=O)(O)O
product: O.O=CCOP(=O)(O)O.[C-]#[O+]
barrier: 57.3 kcal/mol
reaction energy: 29.7 kcal/mol

reactant: CC(C)C(CO)OP(=O)(O)O
product: CC(C)C1COP(O)(O)(O)O1
barrier: 27.0 kcal/mol
reaction energy: 8.7 kcal/mol

reactant: CC(C)C(CO)OP(=O)(O)O
product: CC(C)C1(CO)OP1(O)(O)O
barrier: 62.0 kcal/mol
reaction energy: 48.5 kcal/mol

reactant: CC(C)C(CO)OP(=O)(O)O
product: C=C(OP(=O)(O)O)C(C)C.O
barrier: 72.5 kcal/mol
reaction energy: 15.5 kcal/mol